Computed reactions, easiest found (gas phase, electronic energies; closed-shell steps only; machine-learned potential)

C[C@H]1S[C@H]2CCC[C@@H]1C2
- C[C@@H](S)[C@H]1CC=CCC1: Ea = 3.11 ± 0.03 eV, ΔE = +0.74 ± 0.03 eV
- C=C[C@@H]1CCC[C@H](S)C1: Ea = 3.29 ± 0.09 eV, ΔE = +0.77 ± 0.03 eV
- C1C[C@H]2CCS[C@@H](C1)C2: Ea = 4.42 ± 0.03 eV, ΔE = +0.15 ± 0.03 eV